Calculated reactions (electronic energies, gas phase; relative to separate molecules)

**CCC(Cl)=C=CS**
  CCC#CC=S.Cl   activation energy 149 ± 2 kJ/mol
  CC/C(Cl)=C/C=S   activation energy 182 ± 2 kJ/mol
  C#C/C(Cl)=C/C.S   activation energy 266 ± 2 kJ/mol
  C=C.SCC#CCl   activation energy 269 ± 2 kJ/mol

---

**C#CC(Cl)CO.O=C(O)OCS**
  O=C(O/C=C/C(Cl)CO)OCS   activation energy 139 ± 4 kJ/mol
  C=C(OC(=O)OCS)C(Cl)CO   activation energy 142 ± 4 kJ/mol
  C=C(SCOC(=O)O)C(Cl)CO   activation energy 264 ± 9 kJ/mol
  C#CC(Cl)(CO)C(=O)O.OCS   activation energy 302 ± 4 kJ/mol

---

**BrC1NO1.OC1=[C-][O+]=C=C1P**
  O=CNC1=C(O)C(P)=C=[O+]1.[Br-]   activation energy 2 ± 9 kJ/mol
  OC1=C(P)[C@]2([C@]3(Br)NO3)O[C@H]12   activation energy 117 ± 9 kJ/mol

---

**C=CCC1NS1.N=CC1CC1=N**
  N=C1C[C@H]1[C@H](N)C/C=C/[C@@H]1NS1   activation energy 133 ± 4 kJ/mol
  C=CC[C@H]1SN1C(=N)[C@@H](C)C=N   activation energy 292 ± 4 kJ/mol

---

**BC(=C)O.CCNP**
  BC(O)CPNCC   activation energy 75 ± 3 kJ/mol
  BC(=C)N(P)CC.O   activation energy 272 ± 2 kJ/mol
  BC(O)CN(P)CC   activation energy 294 ± 2 kJ/mol

---

**CN/C(O)=C\F.NN=C=S**
  CNC(=O)C(F)/C([S-])=N\[NH3+]   activation energy -5 ± 3 kJ/mol
  CNC(=O)C(F)C(=S)NN   activation energy 9 ± 3 kJ/mol
  CNC(=O)C(F)/C(S)=N\N   activation energy 10 ± 3 kJ/mol
  CNC(=O)CF.N=N[C]S   activation energy 42 ± 3 kJ/mol
  CNC(O)(CF)NN=C=S   activation energy 73 ± 3 kJ/mol